Calculated start, saddle point and product (gas phase, no zero-point energy; from a machine-learned potential, ±1.9 kJ/mol)

C[C@H]1N[C@@H]2CC[C@]12F → C[C@H]1N=CCC[C@@H]1F

Start (Å)
C 1.7 -0.7 -1.5
C 0.4 -0.0 -1.1
N -0.7 -1.0 -0.6
C -0.4 -0.7 0.8
C -1.5 0.2 1.4
C -0.8 1.4 0.7
C 0.3 0.5 0.3
F 1.6 0.9 0.9
H 2.4 0.1 -1.6
H 1.6 -1.3 -2.4
H 2.0 -1.3 -0.6
H 0.0 0.7 -1.9
H -0.5 -1.9 -0.9
H -0.0 -1.5 1.4
H -2.6 -0.0 1.1
H -1.5 0.2 2.5
H -0.6 2.2 1.5
H -1.4 1.9 -0.1

Saddle point (Å), 210 kJ/mol above the start
C 1.4 -0.5 -1.9
C 0.3 -0.1 -0.9
N -0.1 -1.3 -0.1
C -1.2 -1.2 0.6
C -1.6 0.3 0.9
C -0.3 1.0 1.2
C 0.8 0.6 0.3
F 1.8 1.4 0.2
H 1.7 0.4 -2.4
H 1.0 -1.2 -2.6
H 2.2 -1.0 -1.4
H -0.6 0.3 -1.4
H 0.9 -1.1 0.6
H -1.4 -1.9 1.4
H -2.1 0.7 0.1
H -2.3 0.3 1.8
H 0.0 0.9 2.3
H -0.5 2.1 1.1

Product (Å), -129 kJ/mol from the start
C 1.4 -0.7 -1.8
C 0.3 -0.2 -0.9
N -0.4 -1.4 -0.3
C -1.3 -1.2 0.5
C -1.6 0.2 1.0
C -0.3 1.0 1.2
C 0.8 0.6 0.3
F 1.5 1.7 -0.2
H 1.9 0.2 -2.2
H 1.1 -1.3 -2.6
H 2.2 -1.2 -1.2
H -0.4 0.4 -1.4
H 1.5 -0.0 0.9
H -1.8 -2.0 1.0
H -2.2 0.6 0.2
H -2.2 0.1 1.9
H -0.0 1.0 2.3
H -0.6 2.1 1.0

Bond lengths, start to saddle to product (Å; atoms in order): N3–H13 1.01, 1.16, 2.67; C4–C7 1.55, 2.67, 2.73; C7–H13 2.90, 1.73, 1.09


CPC(C)=S → C/P=C(\C)S ([1,3] hydrogen shift)

Start (Å)
C -1.3 -0.7 -0.6
P 0.2 -1.4 0.2
C 1.0 0.1 0.8
C 1.1 1.3 -0.2
S 1.7 0.2 2.3
H -1.1 -0.2 -1.5
H -1.9 -0.1 0.0
H -1.9 -1.6 -0.9
H -0.4 -1.8 1.4
H 1.3 0.9 -1.2
H 1.8 2.0 0.2
H 0.1 1.7 -0.3

Saddle point (Å), 146 kJ/mol above the start
C -1.4 -1.0 -0.9
P 0.0 -1.3 0.3
C 0.7 0.2 0.7
C 1.0 1.4 -0.1
S 1.3 0.1 2.3
H -1.0 -0.3 -1.6
H -2.2 -0.6 -0.4
H -1.6 -2.0 -1.4
H 0.3 -1.3 2.0
H 0.7 1.3 -1.1
H 2.1 1.6 -0.1
H 0.5 2.3 0.3

Product (Å), 4 kJ/mol from the start
C -0.9 -1.0 -1.3
P -0.2 -1.4 0.3
C 0.5 0.0 0.8
C 0.4 1.4 0.2
S 1.3 0.1 2.4
H -0.2 -0.6 -2.0
H -1.7 -0.2 -1.2
H -1.3 -1.9 -1.8
H 1.2 -1.2 2.7
H -0.1 1.4 -0.8
H 1.5 1.7 0.0
H -0.1 2.1 0.8

Changing bonds at start, saddle and product (Å; atoms numbered as listed): P2–H9 1.41, 1.66, 2.77; S5–H9 2.98, 1.76, 1.34